Easiest reactions found, calculated (gas phase, electronic energies; products in contact; machine-learned potential, ±1 kJ/mol)

[OH+]=CBr

| product | barrier (kJ/mol) | reaction energy (kJ/mol) | kind |
|---|---|---|---|
| Br.C#[O+] | 189 | 63 | loss of hydrogen bromide |
| [H][H].[O+]#CBr | 361 | 131 | loss of hydrogen |

[OH+]=CC1CO1

| product | barrier (kJ/mol) | reaction energy (kJ/mol) | kind |
|---|---|---|---|
| O=CC1C[OH+]1 | 23 | 10 | [1,4] hydrogen shift |
| C=[O+]/C=C/O | 90 | 1 | ring opening |
| C=[O+]/C=C\O | 122 | 0 | ring opening |
| C1[OH+][C@H]2O[C@@H]12 | 197 | 87 |  |